Substituent effects on [R]C=C=C with hydrogen chloride (addition), computed (electronic energies, gas phase; relative to separate molecules; lowest routes found; machine-learned potential)

R = 4-pyridyl: C=C=Cc1ccncc1.Cl → ClC/C=C\c1ccncc1

barrier, kcal/mol
C=C=CCl.Cl → Cl/C=C\CCl: 35.3 ± 2.0
C=C=CC1CCC1.Cl → ClC/C=C\C1CCC1: 47.0 ± 0.6
C=C=Cc1ccncc1.Cl → ClC/C=C\c1ccncc1: 47.1 ± 0.7
C=C=CC.Cl → C/C=C\CCl: 36.3 ± 0.4
C=C=CC(F)(F)F.Cl → FC(F)(F)/C=C\CCl: 47.6 ± 0.6
C=C=C[Si](C)(C)C.Cl → C[Si](C)(C)/C=C\CCl: 49.3 ± 0.6
C=C=CC(C)(C)C.Cl → CC(C)(C)/C=C\CCl: 45.4 ± 0.6
C=C=CC(F)F.Cl → FC(F)/C=C\CCl: 47.7 ± 0.5